Hydrogen shift, calculated barrier and reaction energy (gas phase, no zero-point energy; closed-shell steps only; machine-learned potential)

barrier, reaction energy in kcal/mol
C=CNC1=NCNC1=S>>C=CNC1=[NH+]CN=C1[S-]  90 ± 1  18 ± 1
NN1CCNNC1>>NN1C[CH-]N[NH2+]C1  76 ± 1  68 ± 1
N#CC1=NNCN1>>N#C[C-]1NNC=[NH+]1  75 ± 1  42 ± 1
N#CC1=NNCN1>>N#CC1=N[NH2+]C[N-]1  55 ± 1  21 ± 1
CC1=CC(=S)C(C)S[SiH2]1>>CC1=C[C@@H]([S-])[C@H](C)[S+]=[SiH]1  52 ± 2  51 ± 2
CN1CC=CC(N=S)O1>>C[NH+]1CC=C/C(=N/[S-])O1  43 ± 2  11 ± 2